Calculated reactions (electronic energies, gas phase; from a machine-learned potential, ±0.6 kcal/mol)

C=[N:1]/C(CSC)=N\[OH:2]>>C=[NH+:1]/C(CSC)=N\[O-:2]
broken O2–H3; formed N1–H3
activation energy 24.3 kcal/mol